Lowest calculated barriers found (gas phase, no zero-point energy; relative to separate molecules; products apart, ions in contact; closed-shell steps only)

C1=CCC=NN=1.CC(C)C=N
  C1=CN=[N+]=CC1.CC(C)=C[NH-]   ΔE -4.8 ± 2.1 kcal/mol; barrier 17.4 ± 0.8 kcal/mol  (hydrogen transfer between molecules)
CNC#COC.CSC(=O)C#N
  CN=C=C(OC)C(=N)C(=O)SC   ΔE -41.0 ± 0.8 kcal/mol; barrier 13.2 ± 0.8 kcal/mol  (addition)
CC(=O)SN(N)C(C)C
  CC(=O)S.CC(C)N=N   ΔE 7.2 ± 0.6 kcal/mol; barrier 39.0 ± 0.6 kcal/mol
  CC(=O)[S-].CC(C)N=[NH2+]   ΔE 30.1 ± 0.6 kcal/mol; barrier 47.9 ± 2.1 kcal/mol  (dissociation)
  C=C(O)SN(N)C(C)C   ΔE 15.2 ± 0.6 kcal/mol; barrier 69.0 ± 0.6 kcal/mol  ([1,3] hydrogen shift)
  CC(=O)S.CC(C)=NN   ΔE 0.6 ± 0.6 kcal/mol; barrier 77.0 ± 0.6 kcal/mol
[NH2+]=CN[B-](F)(F)F
  NC(F)NB(F)F   ΔE 28.2 ± 0.5 kcal/mol; barrier 46.3 ± 0.5 kcal/mol  ([1,3] shift of a group)
  F.N/C=N\B(F)F   ΔE 46.2 ± 0.5 kcal/mol; barrier 49.8 ± 0.5 kcal/mol  (loss of hydrogen fluoride)
  [NH3+]/C=N/[B-](F)(F)F   ΔE 50.7 ± 0.5 kcal/mol; barrier 67.5 ± 0.5 kcal/mol  ([1,3] hydrogen shift)
  [NH3+][C]N[B-](F)(F)F   ΔE 50.2 ± 0.5 kcal/mol; barrier 90.7 ± 0.5 kcal/mol  ([1,2] hydrogen shift)
CC1CN(O)CC1=O
  CC1CN=CC1=O.O   ΔE -25.5 ± 0.6 kcal/mol; barrier 53.1 ± 0.6 kcal/mol  (loss of water)
  C=C(O)C(C)CN=O   ΔE 26.0 ± 0.6 kcal/mol; barrier 53.8 ± 0.6 kcal/mol
  C=NCC(C)C(=O)O   ΔE -37.0 ± 0.6 kcal/mol; barrier 55.4 ± 0.6 kcal/mol
  CC1C=NCC1=O.O   ΔE -24.7 ± 0.6 kcal/mol; barrier 74.6 ± 0.7 kcal/mol  (loss of water)
  C[C@H]1CN2C[C@]1(O)O2   ΔE 21.8 ± 0.6 kcal/mol; barrier 74.7 ± 0.6 kcal/mol
  CC1=C(O)CN(O)C1   ΔE 11.5 ± 0.6 kcal/mol; barrier 79.5 ± 0.6 kcal/mol  ([1,3] hydrogen shift)
  CC1CN(O)C=C1O   ΔE 12.1 ± 0.6 kcal/mol; barrier 79.9 ± 0.6 kcal/mol  ([1,3] hydrogen shift)
  CCCN1CC(=O)O1   ΔE 5.1 ± 0.6 kcal/mol; barrier 84.4 ± 0.6 kcal/mol
  CC1C(=O)CN1CO   ΔE -9.3 ± 0.6 kcal/mol; barrier 89.2 ± 0.6 kcal/mol
  CC(C)C(=O)CN=O   ΔE 18.9 ± 0.6 kcal/mol; barrier 104.9 ± 0.6 kcal/mol
  CC(=O)C(C)CN=O   ΔE 15.4 ± 0.6 kcal/mol; barrier 106.6 ± 0.6 kcal/mol
O=C[C@H]1CS[C@]1(Cl)Br
  S=C(Br)[C@@H]1CO[C@@H]1Cl   ΔE 11.1 ± 0.6 kcal/mol; barrier 61.0 ± 0.8 kcal/mol
  C=CC=O.S=C(Cl)Br   ΔE 20.7 ± 0.6 kcal/mol; barrier 64.3 ± 2.1 kcal/mol  (retro-[2+2] cycloaddition)